Calculated reactions, lowest barriers found (gas phase, no zero-point energy; products apart; closed-shell steps only)

Reactant: CSC1(CO)CO1
Product: CSCC(=O)CO
Barrier: 56.3 ± 0.5 kcal/mol
Reaction energy: -25.8 ± 0.5 kcal/mol

Reactant: CSC1(CO)CO1
Product: CS/C(=C\O)CO
Barrier: 56.9 ± 0.5 kcal/mol
Reaction energy: -14.4 ± 0.5 kcal/mol

Reactant: CSC1(CO)CO1
Product: CS/C(=C/O)CO
Barrier: 63.2 ± 0.5 kcal/mol
Reaction energy: -14.6 ± 0.5 kcal/mol

Reactant: CSC1(CO)CO1
Product: OCC1(CO)CS1
Barrier: 67.7 ± 0.5 kcal/mol
Reaction energy: -16.8 ± 0.5 kcal/mol

Reactant: CSC1(CO)CO1
Product: COCC(=S)CO
Barrier: 74.1 ± 0.5 kcal/mol
Reaction energy: -3.4 ± 0.5 kcal/mol

Reactant: C=C(C)C(=C)C(F)=C=CC
Product: C=C(C)C1=C(F)/C(=C/C)C1
Barrier: 31.7 ± 0.7 kcal/mol
Reaction energy: -13.6 ± 0.7 kcal/mol

Reactant: C=C(C)C(=C)C(F)=C=CC
Product: CC=C=C(F)C1=C(C)CC1
Barrier: 41.4 ± 0.7 kcal/mol
Reaction energy: 3.8 ± 0.7 kcal/mol

Reactant: C=C(C)C(=C)C(F)=C=CC
Product: C=C(C)/C(C)=C(\F)C#CC
Barrier: 46.0 ± 0.7 kcal/mol
Reaction energy: -5.9 ± 0.7 kcal/mol

Reactant: C=C(C)C(=C)C(F)=C=CC
Product: C=CC1=C(F)C1(C)C(=C)C
Barrier: 49.3 ± 0.8 kcal/mol
Reaction energy: 21.4 ± 0.7 kcal/mol

Reactant: C=C(C)C(=C)C(F)=C=CC
Product: CC1=C2CC(=C2F)C(C)C1
Barrier: 80.4 ± 0.7 kcal/mol
Reaction energy: 64.7 ± 1.0 kcal/mol

Reactant: CCSC1=CN(C)OC1
Product: CCSC(C=O)/C=N\C
Barrier: 42.2 ± 0.6 kcal/mol
Reaction energy: -29.4 ± 0.6 kcal/mol

Reactant: CCSC1=CN(C)OC1
Product: CCSC1(/C=N/C)CO1
Barrier: 42.4 ± 2.1 kcal/mol
Reaction energy: -12.8 ± 0.6 kcal/mol

Reactant: CCSC1=CN(C)OC1
Product: C=C.CN1CC(=S)CO1
Barrier: 48.2 ± 0.7 kcal/mol
Reaction energy: 23.8 ± 0.6 kcal/mol

Reactant: NC1OCC=C1/C(F)=C\O
Product: NC1OCC/C1=C(/F)C=O
Barrier: 36.2 ± 0.7 kcal/mol
Reaction energy: 0.8 ± 0.7 kcal/mol

Reactant: NC1OCC=C1/C(F)=C\O
Product: C=C/C(C=O)=C(\F)C=O.N
Barrier: 51.5 ± 0.7 kcal/mol
Reaction energy: 19.8 ± 0.7 kcal/mol

Reactant: NC1OCC=C1/C(F)=C\O
Product: N=CC(=C\CO)/C(F)=C\O
Barrier: 64.8 ± 0.7 kcal/mol
Reaction energy: 18.4 ± 0.7 kcal/mol

Reactant: NC1OCC=C1/C(F)=C\O
Product: N.O/C=C(/F)c1ccoc1
Barrier: 73.3 ± 0.7 kcal/mol
Reaction energy: 9.6 ± 0.7 kcal/mol

Reactant: NC1OCC=C1/C(F)=C\O
Product: C=CC(C(N)=O)/C(F)=C\O
Barrier: 75.6 ± 0.7 kcal/mol
Reaction energy: -3.6 ± 0.7 kcal/mol

Reactant: NC1OCC=C1/C(F)=C\O
Product: N=COC/C=C/C(F)=C\O
Barrier: 87.6 ± 0.7 kcal/mol
Reaction energy: 15.8 ± 0.7 kcal/mol

Reactant: C[C@@H](N)N(C#N)[C@H](C)N
Product: CC(N)N=C=N.CC=N
Barrier: 35.5 ± 0.6 kcal/mol
Reaction energy: 23.0 ± 0.6 kcal/mol

Reactant: C[C@@H](N)N(C#N)[C@H](C)N
Product: CC(N)NC#N.CC=N
Barrier: 52.6 ± 0.6 kcal/mol
Reaction energy: 18.8 ± 0.6 kcal/mol

Reactant: C[C@@H](N)N(C#N)[C@H](C)N
Product: C[C@H](N)N1[C]NC[C@H]1N
Barrier: 76.7 ± 0.6 kcal/mol
Reaction energy: 19.9 ± 0.6 kcal/mol

Reactant: OC/N=C\S
Product: C=NC=S.O
Barrier: 22.8 ± 0.4 kcal/mol
Reaction energy: 12.8 ± 0.3 kcal/mol

Reactant: OC/N=C\S
Product: O/C=N/C=S.[H][H]
Barrier: 42.5 ± 0.3 kcal/mol
Reaction energy: 21.6 ± 0.4 kcal/mol

Reactant: OC/N=C\S
Product: C=O.N=CS
Barrier: 47.8 ± 0.3 kcal/mol
Reaction energy: 17.1 ± 0.4 kcal/mol

Reactant: OC/N=C\S
Product: C=NC(O)S
Barrier: 71.9 ± 0.4 kcal/mol
Reaction energy: 3.1 ± 0.3 kcal/mol

Reactant: C[C@H]1CC[C@]1(F)C=C=N
Product: CC1CC=C1C=C=N.F
Barrier: 55.5 ± 0.6 kcal/mol
Reaction energy: 17.2 ± 0.6 kcal/mol

Reactant: C[C@H]1CC[C@]1(F)C=C=N
Product: C[C@H]1CC[C@]1(F)CC#N
Barrier: 65.7 ± 0.6 kcal/mol
Reaction energy: -26.3 ± 0.6 kcal/mol

Reactant: C[C@H]1CC[C@]1(F)C=C=N
Product: C#CN.CC1CC=C1F
Barrier: 70.8 ± 0.7 kcal/mol
Reaction energy: 44.4 ± 0.6 kcal/mol

Reactant: CB(N)C1=CC(C)(F)C1
Product: C=C(/C=C(\C)F)B(C)N
Barrier: 34.4 ± 0.6 kcal/mol
Reaction energy: -5.5 ± 0.6 kcal/mol

Reactant: CB(N)C1=CC(C)(F)C1
Product: C=C1C=C(B(C)N)C1.F
Barrier: 58.2 ± 0.7 kcal/mol
Reaction energy: 17.2 ± 0.6 kcal/mol

Reactant: CB(N)C1=CC(C)(F)C1
Product: CB=N.CC1(F)C=CC1
Barrier: 83.5 ± 0.6 kcal/mol
Reaction energy: 36.8 ± 0.6 kcal/mol